[4+2] cycloaddition, calculated (electronic energies, gas phase; relative to separate molecules; machine-learned potential)

reaction energy, barrier in eV
ClC1C=NCO1.N=C(O)/C=C/O → OC1=C[C@H](O)N2CO[C@H](Cl)[C@H]2N1: -0.57 ± 0.04, 1.15 ± 0.04
CC#Cc1cn(O)ooo1.CC1=CCSN1 → CC1=C=C2OOON(O)[C@H]2[C@]2(C)NSC[C@H]12: -0.76 ± 0.05, 1.34 ± 0.05
ClC1C=NCO1.N=C(O)/C=C/O → OC1=C[C@H](O)[C@@H]2[C@H](Cl)OCN2N1: +0.43 ± 0.04, 2.03 ± 0.04
C=C/C=C/C.C=CC1=NNC1 → C[C@H]1C=CC[C@@H](C2=NNC2)C1: -1.73 ± 0.03, 0.81 ± 0.03
C=C1ONC1=C=S.CN/C(N)=C\P → CN[C@]1(N)C(=S)C2=C(C[C@@H]1P)ON2: -1.77 ± 0.04, 1.18 ± 0.10
C=C1SN/C1=C/C.C=CCC=C=O → C[C@H]1C[C@@H](CC=C=O)CC2=C1NS2: -1.87 ± 0.04, 1.02 ± 0.04